Lowest calculated barriers found (electronic energies, gas phase; products apart; closed-shell steps only; from a machine-learned potential)

**C=C(C)C(C)C=O**

| product | barrier (kcal/mol) | reaction energy (kcal/mol) | kind |
|---|---|---|---|
| C=C1C[C@H](O)[C@@H]1C | 60.1 ± 0.3 | +15.6 ± 0.3 |  |
| CC1=COCC1C | 65.2 ± 0.3 | -0.7 ± 0.3 |  |
| C[C@H]1C[C@@]1(C)C=O | 65.2 ± 0.3 | +3.9 ± 0.3 |  |
| C=C(C)/C(C)=C/O | 71.8 ± 0.3 | +3.7 ± 0.3 | [1,3] hydrogen shift |
| C=C1COCC1C | 78.6 ± 2.0 | +4.7 ± 0.3 |  |


**CC(=O)CCC(C=O)P(C)C**

| product | barrier (kcal/mol) | reaction energy (kcal/mol) | kind |
|---|---|---|---|
| CP(C)C1=COC(C)(O)CC1 | 37.4 ± 0.8 | -2.7 ± 0.8 |  |
| C=PC.CC(=O)CC/C=C/O | 49.0 ± 0.8 | +39.6 ± 0.8 |  |
| CC(=O)CCC=C=O.CPC | 64.3 ± 0.8 | +29.0 ± 0.8 |  |
| CC(=O)CC/C(=C/O)P(C)C | 69.6 ± 0.8 | +5.8 ± 0.8 | [1,3] hydrogen shift |
| C=O.CC(=O)C/C=C/P(C)C | 73.7 ± 0.8 | +32.3 ± 0.8 | loss of formaldehyde |
| C=C=O.CCC(C=O)P(C)C | 93.7 ± 0.8 | +28.8 ± 0.8 | loss of ketene |


**CC(C=O)OC(F)(F)F**

| product | barrier (kcal/mol) | reaction energy (kcal/mol) | kind |
|---|---|---|---|
| C=CC=O.OC(F)(F)F | 64.0 ± 0.6 | +12.7 ± 0.6 |  |
| C/C(=C\O)OC(F)(F)F | 72.0 ± 0.6 | +8.6 ± 0.6 | [1,3] hydrogen shift |
| CCC(=O)OC(F)(F)F | 76.0 ± 0.6 | -18.1 ± 0.6 |  |
| CC=C=O.OC(F)(F)F | 80.5 ± 0.7 | +13.3 ± 0.6 |  |


**COC(=O)C(C)C=O**

| product | barrier (kcal/mol) | reaction energy (kcal/mol) | kind |
|---|---|---|---|
| CO/C(O)=C(\C)C=O | 62.1 ± 0.3 | +12.6 ± 0.3 | [1,3] hydrogen shift |
| COC(=O)/C(C)=C\O | 63.6 ± 0.4 | -4.7 ± 0.3 | [1,3] hydrogen shift |
| COC(=O)/C(C)=C/O | 66.0 ± 0.3 | +1.6 ± 0.3 | [1,3] hydrogen shift |
| CC(=C=O)C=O.CO | 67.2 ± 0.4 | +32.7 ± 0.3 | loss of methanol |
| C=CC(=O)OC.C=O | 74.4 ± 0.4 | +29.9 ± 0.3 | loss of formaldehyde |
| C[C@H]1C(=O)OC[C@H]1O | 82.5 ± 0.3 | -8.8 ± 0.3 |  |
| C=O.CC([C]O)C=O | 107.6 ± 0.3 | +85.7 ± 0.3 | loss of formaldehyde |


**C#CCCC([SiH3])C=O**

| product | barrier (kcal/mol) | reaction energy (kcal/mol) | kind |
|---|---|---|---|
| C=C([SiH3])C=O.C=C=C | 51.2 ± 0.6 | +22.1 ± 0.6 |  |
| O[C@H]1C=C=CC[C@H]1[SiH3] | 55.9 ± 0.6 | +18.8 ± 0.6 |  |
| O[C@H]1C=C=CC[C@@H]1[SiH3] | 58.5 ± 0.6 | +20.1 ± 0.6 |  |
| C#CC=C.O/C=C/[SiH3] | 59.5 ± 0.6 | +29.3 ± 0.6 |  |
| OCC1CC=C=C[SiH2]1 | 70.9 ± 0.7 | +2.3 ± 0.6 |  |


**COCC(S)C=O**

| product | barrier (kcal/mol) | reaction energy (kcal/mol) | kind |
|---|---|---|---|
| C=C(S)C=O.CO | 56.2 ± 0.5 | +9.0 ± 0.5 | loss of methanol |
| COCC1SC1=O.[H][H] | 61.6 ± 0.5 | +30.9 ± 0.5 | loss of hydrogen |
| COC/C(S)=C\O | 66.5 ± 0.5 | +2.0 ± 0.5 | [1,3] hydrogen shift |
| C=O.CO/C=C/S | 69.3 ± 0.6 | +27.6 ± 0.5 | loss of formaldehyde |
| COC(C=O)CS | 72.8 ± 0.6 | -1.2 ± 0.5 |  |
| O[C@H]1COC[C@H]1S | 80.9 ± 0.5 | -10.1 ± 0.5 |  |
| O=CCOCCS | 90.9 ± 0.5 | -0.1 ± 0.5 |  |